Lowest calculated barriers found (gas phase, no zero-point energy; products apart; from a machine-learned potential)

Start: C=C1C[C@H](CN)[C@@H]1C=N
- C#N.CC1=CC(CN)C1: ΔE 10 ± 1 kcal/mol   barrier 43 ± 1 kcal/mol  (loss of hydrogen cyanide)
- C=C1CC(CN)/C1=C/N: ΔE -2 ± 1 kcal/mol   barrier 65 ± 1 kcal/mol  ([1,3] hydrogen shift)
- NC[C@H]1C[C@@H]2CN=C[C@@H]12: ΔE 14 ± 1 kcal/mol   barrier 93 ± 1 kcal/mol

---

Start: C=C(SC)SC(Br)=C=O
- CS[C@]12CC(=O)[C@@]1(Br)S2: ΔE -5 ± 1 kcal/mol   barrier 25 ± 1 kcal/mol
- CSC(=S)COC#CBr: ΔE 34 ± 1 kcal/mol   barrier 52 ± 1 kcal/mol  ([3,3] sigmatropic shift)
- C=C1SCC(Br)(C=O)S1: ΔE -24 ± 1 kcal/mol   barrier 55 ± 2 kcal/mol
- C#CSC.O=CC(=S)Br: ΔE 35 ± 1 kcal/mol   barrier 66 ± 1 kcal/mol
- C=C1SCC(=O)C(Br)S1: ΔE -24 ± 1 kcal/mol   barrier 67 ± 1 kcal/mol

---

Start: SC1NC[S+]1[BH2-]C1=CCO1
- C=CC(=O)[BH2-][S+]1CNC1S: ΔE -26 ± 1 kcal/mol   barrier 29 ± 1 kcal/mol  (ring opening)
- S=C[NH2+]CS[BH2-]C1=CCO1: ΔE 0 ± 1 kcal/mol   barrier 32 ± 1 kcal/mol

---

Start: CC1=C(O)OC(C)C1
- CC(=C=O)CC(C)O: ΔE 9 ± 1 kcal/mol   barrier 52 ± 1 kcal/mol
- C[C@H]1C[C@]1(C)C(=O)O: ΔE -11 ± 1 kcal/mol   barrier 52 ± 2 kcal/mol  ([1,3] shift of a group)
- C=C1CC(C)OC1=O.[H][H]: ΔE 13 ± 1 kcal/mol   barrier 58 ± 1 kcal/mol  (loss of hydrogen)
- C=CCC(C)C(=O)O: ΔE -12 ± 1 kcal/mol   barrier 62 ± 1 kcal/mol

---

Start: CN(S)C(=N)CC=S
- C=CS.CN(S)C#N: ΔE 22 ± 1 kcal/mol   barrier 47 ± 1 kcal/mol
- CN(S)C(=N)/C=C/S: ΔE -2 ± 1 kcal/mol   barrier 59 ± 1 kcal/mol  ([1,3] hydrogen shift)
- CN/C(CC=S)=N/S: ΔE -4 ± 1 kcal/mol   barrier 69 ± 1 kcal/mol  ([1,3] shift of a group)

---

Start: C#CNC(F)(C#N)C(C)(C)S
- C#CNC1(C#N)SC1(C)C.F: ΔE 13 ± 1 kcal/mol   barrier 43 ± 1 kcal/mol  (loss of hydrogen fluoride)
- C=C1NC(F)(C#N)C(C)(C)S1: ΔE -40 ± 1 kcal/mol   barrier 57 ± 1 kcal/mol
- C[C@]1(S)CC[C]N[C@@]1(F)C#N: ΔE 0 ± 1 kcal/mol   barrier 65 ± 1 kcal/mol
- C#CNC(F)=C=N.CC(C)=S: ΔE 57 ± 1 kcal/mol   barrier 67 ± 1 kcal/mol
- C=C=NC(F)(C#N)C(C)(C)S: ΔE -12 ± 1 kcal/mol   barrier 77 ± 1 kcal/mol
- C=C1C[C@](C)(S)[C@](F)(C#N)N1: ΔE -39 ± 1 kcal/mol   barrier 78 ± 2 kcal/mol
- C#CNC(F)=C=N.C=C(C)S: ΔE 61 ± 1 kcal/mol   barrier 80 ± 1 kcal/mol

---

Start: N#COC(N)(N)O
- N=C=O.NC(N)=O: ΔE -32 ± 1 kcal/mol   barrier 2 ± 1 kcal/mol  (loss of isocyanic acid)
- N#CO.NC(N)=O: ΔE -7 ± 1 kcal/mol   barrier 3 ± 1 kcal/mol
- N.N#COC(N)=O: ΔE -2 ± 1 kcal/mol   barrier 41 ± 1 kcal/mol  (loss of ammonia)

---

Start: O=C=C(Br)C1=CCC1
- O=C1C(Br)=C2CCC12: ΔE 16 ± 1 kcal/mol   barrier 35 ± 1 kcal/mol  (ring closure (ring of 4))
- C=CC(=C)C(Br)=C=O: ΔE -7 ± 1 kcal/mol   barrier 36 ± 1 kcal/mol  (ring opening)
- O=C/C(Br)=C1\C=CC1: ΔE -4 ± 1 kcal/mol   barrier 78 ± 1 kcal/mol  ([1,5] hydrogen shift)